Easiest reactions found, calculated (gas phase, no zero-point energy; relative to the pair in contact; products in contact; machine-learned potential)

reactant: C=[N+]([O-])[O-].FC(F)(F)c1ccc(CBr)cc1
product: C=[N+]([O-])OCc1ccc(C(F)(F)F)cc1.[Br-]
reaction energy: -58 ± 5 kJ/mol
barrier: 41 ± 5 kJ/mol

reactant: C=[N+]([O-])[O-].FC(F)(F)c1ccc(CBr)cc1
product: O=[N+]([O-])CCc1ccc(C(F)(F)F)cc1.[Br-]
reaction energy: -181 ± 5 kJ/mol
barrier: 49 ± 5 kJ/mol

* * *

reactant: C#CCN=C=[N-].N
product: N#CNC/[C-]=C\N
reaction energy: +55 ± 2 kJ/mol
barrier: 146 ± 2 kJ/mol

reactant: C#CCN=C=[N-].N
product: [CH-]=C(N)CNC#N
reaction energy: +79 ± 2 kJ/mol
barrier: 148 ± 2 kJ/mol